Isomers, calculated energies in kcal/mol (gas phase, electronic energies; best shapes found; from a machine-learned potential, ±0.6 kcal/mol)

isomer,energy
CCCOC(=O)CF,0.0
OC1(CF)CCCO1,3.5
O=C(CF)CCCO,9.5
C=CCC(O)(O)CF,11.8
OCC/C=C(\O)CF,19.5
OCCC/C(O)=C/F,20.3

isomer,energy
C[C@@H]1SS[Si@@H]2/C(=C\F)[C@]12C,0.0
C[C@@H]1SS[SiH2][C@]1(C)C#CF,15.5
C=CSS[SiH2]C(C)=C=CF,17.1
CC(=S)C(C)(C#CF)[SiH2]S,28.1
C=C(C#CF)C(C)SS[SiH3],38.0